Computed barriers for different R in [R]C1=CC(=O)C=CC1=O with acetate (addition) (gas phase, electronic energies; relative to the pair in contact; lowest routes found; from a machine-learned potential, ±0.9 kcal/mol)

R = acetoxy: CC(=O)OC1=CC(=O)C=CC1=O.CC(=O)[O-] → CC(=O)OC1=C([O-])C=CC(=O)C1OC(C)=O

| R | barrier (kcal/mol) | reaction energy (kcal/mol) |
|---|---|---|
| ethynyl | 3.7 | -0.1 |
| dimethylphosphino | 8.8 | 4.1 |
| mercapto | 9.5 | 4.2 |
| acetoxy | 10.6 | 5.4 |
| aminomethyl | 13.9 | 11.4 |